[R]COC(=O)OC with phosphine: calculated barriers against R (gas phase, electronic energies; relative to separate molecules; closed-shell steps only; lowest routes found)

R = silyl: COC(=O)OC[SiH3].P → COP.O=COC[SiH3]

barrier, kJ/mol
COC(=O)OCC#N.P → COP.N#CCOC=O: 312 ± 3
COC(=O)OCOC(F)(F)F.P → COP.O=COCOC(F)(F)F: 314 ± 4
COC(=O)OCc1ccc(F)cc1.P → COP.O=COCc1ccc(F)cc1: 314 ± 4
COC(=O)OC[SiH3].P → COP.O=COC[SiH3]: 316 ± 2
CC#CCOC(=O)OC.P → CC#CCOC=O.COP: 317 ± 3
COC(=O)OCc1ccncc1.P → COP.O=COCc1ccncc1: 317 ± 4
COC(=O)OC.P → COC=O.COP: 318 ± 2
COC(=O)OCC(C)(C)C.P → CC(C)(C)COC=O.COP: 318 ± 3
COC(=O)COC(=O)OC.P → COC(=O)COC=O.COP: 321 ± 3
COC(=O)OCc1cccs1.P → COP.O=COCc1cccs1: 322 ± 4
COC(=O)OCc1ccc(Cl)cc1.P → COP.O=COCc1ccc(Cl)cc1: 322 ± 4
COC(=O)OCc1ccc(C(F)(F)F)cc1.P → COP.O=COCc1ccc(C(F)(F)F)cc1: 322 ± 5